Calculated reactions (gas phase, electronic energies; products apart; closed-shell steps only; from a machine-learned potential, ±1.1 kcal/mol)

CC([NH:2]c1ccc(Cc2ccccc2)[nH:1]1)=[O:3]>>C/C(=[N:2]/c1ccc(Cc2ccccc2)[nH:1]1)[OH:3]
broken N1–H4, N2–H5; formed N1–H5, O3–H4
activation energy 82.8 kcal/mol, ΔE 10.6 kcal/mol

O=[C:2]([NH:1]c1ccc(Cc2ccccc2)[nH]1)[CH3:3]>>O=[C:2]=[N:1]c1ccc(Cc2ccccc2)[nH]1.[CH4:3]
broken N1–H4, C2–C3; formed C3–H4
activation energy 86.6 kcal/mol, ΔE 17.4 kcal/mol

* * *

ClCc1cc[c:1](-c2ccncc2)[nH:2]1>>ClCC1=[N:2][CH:1](c2ccncc2)C=C1
broken N2–H3; formed C1–H3
activation energy 50.3 kcal/mol, ΔE 18.9 kcal/mol